Calculated relative energies of isomers, kcal/mol (gas phase, electronic energies; best shapes found; ±0.6 kcal/mol)

C=CC1(C)PCOC1=O  0.0
C=CC(C)(P=C)C(=O)O  6.3
C/C=C(/C)C(=O)OC=P  15.7
C=CC(C)(C=O)PC=O  25.4
C=C[C@@]1(C)P2CO[C@]21O  36.4
C=C[C@@]1(C)P2CO[C@@]21O  38.9

CC1(C)S[C@@H]2C[SiH2][C@@]1(N)NO2  0.0
CC1(C)SC(ON)C[SiH2]C1=N  4.4
CC(C)(S)C1(N)NOC=C[SiH2]1  10.1
CC1(C)S[C@@H]2C[SiH-][C@@]1([NH3+])NO2  49.8
CC1(C)S[C]C[SiH2]C1(N)NO  49.9

NC(=O)/C=C(/N)NCO  0.0
N=C(O)C/C(N)=N\CO  16.6
N=C(/C=C(/N)O)NCO  21.9
N/C(O)=C/C(N)=N\CO  24.8
NC(=C\C(N)O)/N=C/O  26.1
NC(/C=C(/[NH3+])[O-])=N/CO  41.6

C[C@@H]1C[C@@]23CSC[C@@]2(S3)[C@H]1O  0.0
CC1=C(SC=S)C[C@@H](C)[C@@H]1O  7.6
C=C1[C@@H](O)[C@H](C)C[C@@]1(S)C=S  16.7
C=C(C(=S)C=S)C(O)C(C)C  29.6
C=C[C@@H](O)[C@H](C)CC(=S)C=S  29.9